Calculated start, saddle point and product (gas phase, no zero-point energy; ±1.7 kJ/mol)

C[C@@H]1OC=CC[C@@H]1C → C=CC(C)CCC=O

20
reactant, positions in Å
C 0.932 0.263 -1.920
C 0.001 -0.340 -0.880
C 0.747 -1.180 0.152
C -0.179 -1.542 1.271
C -1.355 -0.931 1.430
O -1.824 0.094 0.670
C -0.839 0.719 -0.170
C -0.040 1.710 0.658
H 1.431 -0.524 -2.483
H 0.386 0.887 -2.629
H 1.703 0.877 -1.455
H -0.713 -0.993 -1.388
H 1.136 -2.083 -0.324
H 1.620 -0.633 0.524
H 0.076 -2.333 1.960
H -2.066 -1.211 2.194
H -1.428 1.260 -0.912
H 0.668 2.253 0.033
H 0.511 1.201 1.448
H -0.715 2.429 1.118

20
transition state, 241 kJ/mol above the reactant
C 1.582 -0.789 -1.412
C 0.999 -0.019 -0.226
C -0.162 0.914 -0.731
C -1.310 1.132 0.215
C -1.047 1.277 1.580
O 0.064 0.927 2.052
C 0.492 -0.917 0.845
C -0.763 -1.493 0.628
H 2.453 -1.373 -1.115
H 1.891 -0.091 -2.191
H 0.845 -1.468 -1.841
H 1.778 0.607 0.202
H -0.549 0.529 -1.677
H 0.310 1.873 -0.952
H -2.269 1.434 -0.182
H -1.881 1.507 2.255
H 1.072 -1.101 1.734
H -1.165 -2.170 1.370
H -1.422 -0.393 0.586
H -0.995 -1.761 -0.401

20
product, 38 kJ/mol relative to the reactant
C 1.942 -0.636 -0.895
C 0.765 -0.352 0.039
C -0.271 0.518 -0.666
C -1.305 1.124 0.272
C -0.775 2.256 1.107
O 0.343 2.707 1.027
C 0.226 -1.653 0.567
C -0.961 -2.201 0.307
H 2.683 -1.276 -0.417
H 2.431 0.293 -1.187
H 1.595 -1.142 -1.797
H 1.156 0.213 0.891
H -0.771 -0.068 -1.440
H 0.251 1.329 -1.172
H -2.160 1.527 -0.280
H -1.496 2.688 1.825
H 0.915 -2.205 1.201
H -1.227 -3.163 0.719
H -1.724 0.380 0.957
H -1.698 -1.715 -0.318

Changing bonds at start, saddle and product (Å; atoms numbered as listed): O6-C7 1.44, 2.24, 4.39; C8-H19 1.09, 1.28, 2.77; C4-H19 2.83, 1.57, 1.09


C[C@@]1(S)CC[C@H]1S → CC(S)CCC=S

17
reactant, positions in Å
C 1.148 1.149 -0.208
C -0.180 0.554 0.210
S -0.978 1.533 1.505
C -1.107 0.284 -1.000
C -0.570 -1.165 -1.043
C -0.148 -0.989 0.427
S 1.358 -1.836 0.931
H 1.000 2.168 -0.563
H 1.850 1.163 0.625
H 1.600 0.559 -1.007
H 0.102 1.690 2.281
H -2.160 0.310 -0.718
H -0.947 0.917 -1.870
H 0.290 -1.258 -1.702
H -1.275 -1.965 -1.255
H -0.961 -1.276 1.089
H 1.219 -1.647 2.248

17
transition state, 264 kJ/mol above the reactant
C 1.431 0.304 0.666
C 0.243 0.638 -0.198
S -0.063 2.355 -0.472
C 0.058 -0.241 -1.429
C -0.755 -1.328 -0.723
C -1.352 -0.417 0.330
S -1.640 -0.982 2.018
H 1.486 -0.771 0.840
H 1.372 0.797 1.637
H 2.344 0.631 0.167
H 0.339 2.792 0.728
H 0.999 -0.552 -1.883
H -0.541 0.273 -2.180
H -0.121 -2.071 -0.247
H -1.508 -1.841 -1.319
H -2.100 0.278 -0.036
H -0.646 0.076 1.177

17
product, -5 kJ/mol relative to the reactant
C 1.499 0.226 0.726
C 0.340 0.893 0.006
S 0.849 2.451 -0.796
C -0.246 0.029 -1.108
C -0.799 -1.313 -0.617
C -1.911 -1.128 0.361
S -1.930 -1.668 1.883
H 1.163 -0.669 1.250
H 1.935 0.898 1.462
H 2.278 -0.049 0.015
H 1.306 3.054 0.307
H 0.531 -0.164 -1.852
H -1.040 0.584 -1.612
H -0.020 -1.931 -0.173
H -1.198 -1.849 -1.483
H -2.764 -0.560 -0.012
H -0.446 1.137 0.721

Bond lengths, start to saddle to product (Å; atoms in order): C2-C6 1.56, 1.98, 3.05; S7-H17 1.34, 1.68, 3.38; C2-H17 3.31, 1.73, 1.09